Retro-[2+1] cycloaddition, calculated (electronic energies, gas phase; products apart, ions in contact; from a machine-learned potential, ±0.02 eV)

reaction energy, barrier in eV
F[C@H]1[C@H](F)N1N=S | F/C=C/F.N#[N+][S-] | -1.62 | 1.05
C[C@H]1C(=O)[C@@H]1[C@H](N)Cl | C/C=C/C(N)Cl.[C-]#[O+] | -0.82 | 1.47
CC1=NC/1=N/CF | CC#N.[C-]#[N+]CF | -0.56 | 0.95
CC1O[N+]1=O | CC=O.N#[O+] | -2.45 | 0.55
C[C@H](F)S[C@H]1SC1=O | CC(F)SC=S.[C-]#[O+] | -0.18 | 1.30